Easiest reactions found, calculated (electronic energies, gas phase; relative to separate molecules; products apart, ions in contact; machine-learned potential)

{
 "reactant": "CC1=C(F)C1/C(C=N)=C/S",
 "reactions_kj_mol": [
  {
   "product": "CC1=C(F)C1/C(C=S)=C/N",
   "barrier": 11,
   "reaction_energy": -37,
   "error": 3,
   "type": "[1,5] hydrogen shift"
  }
 ]
}


{
 "reactant": "CN1C(S)=C=CCC1(C)ON",
 "reactions_kj_mol": [
  {
   "product": "CN1C(=S)C=CCC1(C)ON",
   "barrier": 38,
   "reaction_energy": -237,
   "error": 3,
   "type": "[1,3] hydrogen shift"
  },
  {
   "product": "C#C/C(S)=N/C.C=C(C)ON",
   "barrier": 167,
   "reaction_energy": 59,
   "error": 4,
   "type": "retro-[4+2] cycloaddition"
  }
 ]
}


{
 "reactant": "CS(=O)(=O)C/N=C\\N",
 "reactions_kj_mol": [
  {
   "product": "C=S(=O)([O-])CNC=[NH2+]",
   "barrier": 201,
   "reaction_energy": 176,
   "error": 2,
   "type": "[1,4] hydrogen shift"
  },
  {
   "product": "CS(=O)([O-])=CNC=[NH2+]",
   "barrier": 314,
   "reaction_energy": 127,
   "error": 2,
   "type": "[1,2] hydrogen shift"
  }
 ]
}


{
 "reactant": "C=CN(C)C.C=NCS(C)(=O)=O",
 "reactions_kj_mol": [
  {
   "product": "C=NCS(=C)(=O)[O-].CC=[N+](C)C",
   "barrier": 130,
   "reaction_energy": 121,
   "error": 4,
   "type": "hydrogen transfer between molecules"
  },
  {
   "product": "C=NC=S(C)(=O)OCCN(C)C",
   "barrier": 287,
   "reaction_energy": 141,
   "error": 4,
   "type": "addition"
  }
 ]
}


{
 "reactant": "C=NCB(O)O.F",
 "reactions_kj_mol": [
  {
   "product": "OB(O)CNCF",
   "barrier": 67,
   "reaction_energy": -48,
   "error": 2,
   "type": "addition"
  }
 ]
}


{
 "reactant": "C=C/C=N/C.O=[O+][O-]",
 "reactions_kj_mol": [
  {
   "product": "C/N=C/C1COOO1",
   "barrier": 17,
   "reaction_energy": -218,
   "error": 3,
   "type": "[3+2] cycloaddition"
  },
  {
   "product": "C=C/C(=N/C)OOO",
   "barrier": 89,
   "reaction_energy": -196,
   "error": 9,
   "type": "addition"
  },
  {
   "product": "C=C/C=N/COOO",
   "barrier": 107,
   "reaction_energy": -190,
   "error": 9,
   "type": "addition"
  }
 ]
}